Isomers, calculated energies in kcal/mol (electronic energies, gas phase; best shapes found)

C1CC2=NOCC2=N1  0
C1CN2CC23ON=C13  55 ± 1
O=NC1=C2CN2CC1  63 ± 1

C=C([SiH3])C(=C=S)C(=O)C#N  0
C=C([SiH3])C#CSN=C=C=O  62 ± 1
C=C1[SiH2]/C1=C/SN=C=C=O  70 ± 1

NC1(C=O)CSSC(=O)C1  0
CSSC(=O)CC(=N)C=O  10 ± 1
NC1(C=O)C=C(O)SSC1  14 ± 1
O=C1C[C@]2(CSS1)N[C@H]2O  17 ± 1
NC(C=O)(C=S)CC(O)=S  21 ± 1
C=C(O)SSCC(=N)C=O  25 ± 1
[NH3+]C1(C=O)C=C([O-])SSC1  33 ± 1

CN(C)/C(C=O)=C\Cl  0
CN(C)C(=C=O)CCl  5 ± 1
CN(C)C1=C(O)C1Cl  32 ± 1

C=C1/C(=C(\C)N)NCNC1Cl  0
C=NC(Cl)C(=C)/C(N)=C(\C)N  13 ± 1
C=C=C(N)C(C)(N)C/N=C/Cl  25 ± 1
C=[NH+][C-](Cl)C(=C)/C(N)=C(\C)N  32 ± 1
C=NC(Cl)/C(C)=C(\[NH-])C(C)=[NH2+]  40 ± 2

CC(F)NC(=S)CCBr  0
CC(F)SC(=N)CCBr  12 ± 1
CC(F)N/C(S)=C\CBr  13 ± 1
CC(F)/N=C(/S)CCBr  14 ± 1